Easiest computed reactions found for C/C=C/OC(F)(F)F, by partner (electronic energies, gas phase; relative to separate molecules; closed-shell steps only)

barrier and reaction energy in kcal/mol
methylamine → CNC(C)COC(F)(F)F   44.9 ± 0.7   -19.6 ± 0.7
vinyl alcohol → CC(CC=O)COC(F)(F)F   30.6 ± 0.8   -32.6 ± 0.8
ethanol → CCOC(CC)OC(F)(F)F   57.2 ± 0.8   -24.7 ± 0.8
ozone → C[C@@H]1OOO[C@H]1OC(F)(F)F   5.0 ± 1.3   -61.9 ± 1.6
imidazole → C[C@@H]1[C@@H](OC(F)(F)F)[C@@H]2C=N[C@H]1N2   29.1 ± 0.9   -5.9 ± 0.9